Computed reactant, transition state and product (gas phase, electronic energies; machine-learned potential, ±0.6 kcal/mol)

C=CC#COCNC → C=CC=C=O.C=NC

Reactant (Å):
C -2.55 1.58 -1.53
C -1.57 2.24 -0.91
C -0.49 1.60 -0.23
C 0.46 1.15 0.37
O 1.48 0.62 0.98
C 1.13 -0.65 1.68
N 0.53 -1.63 0.87
C 1.31 -2.05 -0.28
H -3.35 2.13 -2.03
H -2.58 0.50 -1.56
H -1.57 3.32 -0.90
H 2.10 -0.98 2.03
H 0.48 -0.37 2.50
H -0.41 -1.36 0.62
H 2.26 -2.43 0.06
H 1.49 -1.24 -0.99
H 0.78 -2.86 -0.79

Transition state (Å), 14.7 kcal/mol above it:
C -2.37 1.00 -1.53
C -1.54 1.77 -0.82
C -0.48 1.29 0.01
C 0.57 1.51 0.68
O 1.57 1.40 1.36
C 1.13 -0.93 1.78
N 0.46 -1.17 0.71
C 1.08 -1.74 -0.47
H -3.15 1.45 -2.13
H -2.29 -0.08 -1.53
H -1.66 2.85 -0.86
H 2.14 -1.30 1.88
H 0.65 -0.43 2.60
H -0.30 -0.44 0.51
H 1.93 -2.35 -0.19
H 1.40 -0.93 -1.12
H 0.34 -2.35 -0.99

Product (Å), at -16.5 kcal/mol:
C -2.60 1.51 -1.36
C -1.62 2.13 -0.70
C -0.58 1.43 0.04
C 0.38 2.06 0.68
O 1.24 2.61 1.25
C 1.24 -1.68 1.73
N 0.70 -1.59 0.58
C 1.37 -2.27 -0.51
H -3.35 2.08 -1.90
H -2.68 0.44 -1.38
H -1.57 3.21 -0.71
H 2.16 -2.24 1.91
H 0.77 -1.18 2.57
H -0.54 0.35 0.10
H 2.28 -2.80 -0.20
H 1.62 -1.54 -1.28
H 0.68 -2.98 -0.95

Bond lengths, start to saddle to product (Å; atoms in order): O5–C6 1.49, 2.41, 4.31; N7–H14 1.01, 1.08, 2.35; C3–H14 3.07, 1.80, 1.09